Easiest reactions found, calculated (electronic energies, gas phase; reactants and products apart; closed-shell steps only; from a machine-learned potential)

{"reactant": "C=C=C=C(C=S)NOC", "reactions_kj_mol": [{"product": "CONC1=CSCC#C1", "barrier": 126, "reaction_energy": 64, "error": 3, "type": "ring closure (ring of 6)"}, {"product": "C=C=C=C(C=[SH+])[N-]OC", "barrier": 136, "reaction_energy": 111, "error": 9, "type": "[1,4] hydrogen shift"}, {"product": "C=C=CC(=N)C=S.C=O", "barrier": 149, "reaction_energy": -125, "error": 3, "type": "loss of formaldehyde"}, {"product": "CC#CC(=C=S)NOC", "barrier": 283, "reaction_energy": 8, "error": 3, "type": "[1,5] hydrogen shift"}]}

{"reactant": "C=C(Cl)C(=N)O.CCN=S", "reactions_kj_mol": [{"product": "C=C(Cl)C(=O)NSNCC", "barrier": 35, "reaction_energy": -168, "error": 9, "type": "addition"}, {"product": "CC[N+](=S)C/C(Cl)=C(/[NH-])O", "barrier": 67, "reaction_energy": -24, "error": 9, "type": "addition"}, {"product": "C=C(Cl)C(=N)OSNCC", "barrier": 129, "reaction_energy": -104, "error": 9, "type": "addition"}]}

{"reactant": "CNSC(N)F", "reactions_kj_mol": [{"product": "C[NH2+][S-].N=CF", "barrier": 129, "reaction_energy": 128, "error": 2}, {"product": "CNSC=N.F", "barrier": 153, "reaction_energy": 43, "error": 2, "type": "loss of hydrogen fluoride"}, {"product": "CN.NC(F)=S", "barrier": 251, "reaction_energy": -10, "error": 2, "type": "loss of methylamine"}]}

{"reactant": "CC(O)(Cl)C(F)=S", "reactions_kj_mol": [{"product": "C[C@@]1(O)S[C@@]1(F)Cl", "barrier": 130, "reaction_energy": 36, "error": 2}, {"product": "CC(=O)C(F)=S.Cl", "barrier": 158, "reaction_energy": 51, "error": 2, "type": "loss of hydrogen chloride"}, {"product": "C/C(O)=C(/F)SCl", "barrier": 180, "reaction_energy": 32, "error": 9, "type": "[1,3] shift of a group"}, {"product": "C=C(O)C(F)=S.Cl", "barrier": 193, "reaction_energy": 57, "error": 2, "type": "loss of hydrogen chloride"}]}

{"reactant": "C=C1C=CN(C)CC1=O", "reactions_kj_mol": [{"product": "C=C1C=CN(C)C=C1O", "barrier": 271, "reaction_energy": 9, "error": 3, "type": "[1,3] hydrogen shift"}, {"product": "C=N/C=C\\C(=C)C(=C)O", "barrier": 272, "reaction_energy": 108, "error": 3}]}

{"reactant": "COC(=C=C=O)CCF", "reactions_kj_mol": [{"product": "CC(=C=O)C(=O)CCF", "barrier": 220, "reaction_energy": -126, "error": 3, "type": "[1,3] shift of a group"}, {"product": "C=O.O=CC#CCCF", "barrier": 245, "reaction_energy": 114, "error": 3, "type": "loss of formaldehyde"}, {"product": "C=CC(=C=C=O)OC.F", "barrier": 249, "reaction_energy": 43, "error": 3, "type": "loss of hydrogen fluoride"}, {"product": "C=CF.COC#CC=O", "barrier": 335, "reaction_energy": 201, "error": 3}, {"product": "C=O.O=C=C=CCCF", "barrier": 359, "reaction_energy": 112, "error": 3, "type": "loss of formaldehyde"}]}